Lowest calculated barriers found (gas phase, no zero-point energy; relative to separate molecules; products apart, ions in contact; closed-shell steps only; from a machine-learned potential)

product, reaction energy, barrier (kJ/mol)

**N#CC/N=C(/[O-])F**
O=C=NCF.[C-]#N	115 ± 2	217 ± 2  (loss of cyanide)

* * *

**C=C=C(CN)C(=O)NN**
C=N.CC#CC(=O)NN	106 ± 3	215 ± 3
C#C/C(CN)=C(/[O-])[NH2+]N	151 ± 3	260 ± 3  ([1,5] hydrogen shift)
NCc1ccoc1NN	-36 ± 3	281 ± 3
C=C1C(CN)C(=O)N1N	-35 ± 3	307 ± 3
C=C=CCN.NN=C=O	128 ± 3	327 ± 3

* * *

**C=CC[C@H]([SiH3])[C@@H](C)F**
C[C@@H](F)[C@@H]1C[C@@H](C)[SiH2]1	-34 ± 2	264 ± 2
C=CC.CC(F)C=[SiH2]	164 ± 2	267 ± 2  (loss of propene)
C[C@@H]1C[C@H]([SiH3])[C@H](F)C1	-77 ± 2	378 ± 3

* * *

**C=CC(=C)F.S=CC1NS1**
FC1=CC[C@H]([C@@H]2NS2)SC1	-167 ± 3	47 ± 3  ([4+2] cycloaddition)
C=C(F)C(C)S/C=C1\NS1	-53 ± 3	142 ± 3  (addition)

* * *

**O=C1N[C@H]2CC[C@@H]1C2**
OC1=N[C@H]2CC[C@@H]1C2	53 ± 2	225 ± 2  ([1,3] hydrogen shift)
OC1=C2CCC(C2)N1	277 ± 2	345 ± 2  ([1,3] hydrogen shift)
N=C(O)C1CC=CC1	74 ± 2	347 ± 3
N=C(O)C1C=CCC1	70 ± 2	377 ± 9
CCC1CC=NC1=O	57 ± 2	414 ± 2
CC1CCC=NC1=O	59 ± 2	438 ± 2
O=C=NC1CCCC1	23 ± 2	450 ± 2

* * *

**C=C(CP)CC(N)F**
C=C(CP)CC=N.F	76 ± 2	177 ± 2  (loss of hydrogen fluoride)
C=C(C)CP.N=CF	86 ± 2	225 ± 2
C[C@]1(C[C@H](N)F)CP1	-13 ± 2	239 ± 2
C[C@]1(CP)C[C@@H](F)N1	36 ± 2	292 ± 2
C=C(C)CC(F)NP	-2 ± 2	297 ± 3
C=C(/C=C/F)CP.N	99 ± 2	315 ± 2  (loss of ammonia)
F[C@H]1C[C@@H](CP)CN1	-34 ± 2	361 ± 2